Loss of carbon dioxide, calculated barrier and reaction energy (gas phase, no zero-point energy; products apart; closed-shell steps only)

barrier, reaction energy in kJ/mol
O=CC(=O)C(=O)O → O=C=CO.O=C=O: 167 ± 1, 26 ± 1
O=C(O)C(=O)C(=O)C1CO1 → O=C=C(O)C1CO1.O=C=O: 171 ± 2, 25 ± 2
O=C(O)CC(=O)C(=O)C(=O)O → O=C=C(O)CC(=O)O.O=C=O: 175 ± 2, 22 ± 2
CC(=C=O)C(N)=O → CC#CN.O=C=O: 211 ± 2, 79 ± 2
O=C=CCC(=O)O → C=CC=O.O=C=O: 262 ± 1, -25 ± 1
CCC(=C=O)CC(=O)O → CCC1=C(O)C1.O=C=O: 296 ± 2, 141 ± 2
CSC(=O)C(=O)C(=O)O → CSC(=O)C=O.O=C=O: 303 ± 3, -46 ± 3
O=CC(=O)C(=O)O → O=C=O.O=CC=O: 306 ± 1, -47 ± 1
CC(=C=O)CC(=O)O → CC(C)=C=O.O=C=O: 320 ± 1, -24 ± 1
O=C=CCCC(=O)O → CCC=C=O.O=C=O: 327 ± 1, -18 ± 1